Loss of methylamine, calculated barrier (gas phase, electronic energies; closed-shell steps only; ±0.6 kcal/mol)

barrier in kcal/mol
- CN[C@]1(N)C[C@H](C)C1 → CC1CC(=N)C1.CN: 56.1
- CC(/C=N\C1CC1)CN → C/C=C/N=C1CC1.CN: 67.5
- CN[C@@](C)(N)[C@H](Br)COC → CN.COCC(Br)C(C)=N: 53.3
- CN[C@]1(N)C[C@H](C)C1 → CC1C=C(N)C1.CN: 73.7
- CC(=C=O)C(C)(O)CN → CC(=O)C(C)=C=O.CN: 87.5
- C#C[C@@H](C)[C@@H](N)NC → C#C/C(C)=C\N.CN: 61.0
- CN[C@@](C)(N)[C@H](Br)COC → C=C(N)C(Br)COC.CN: 66.1
- CCC(O)(NC)/C(Br)=C(\O)Br → CCC(=O)/C(Br)=C(\O)Br.CN: 42.7
- CCCC(O)(CN)CS → CCCC(=O)CS.CN: 91.0
- CNC1(N)CCC=C1C → CC1=CCCC1=N.CN: 54.1
- CNC(C)(O)COCN → CC(=O)COCN.CN: 42.7